Computed reactant, transition state and product (gas phase, electronic energies; ±0.03 eV)

COC1(F)NC(=C=S)CS1 → COC1=NC(=C=S)CS1.F (loss of hydrogen fluoride)

Start (Å)
C 1.714 2.332 0.128
O 0.395 1.854 -0.123
C 0.183 0.561 0.229
F 0.387 0.450 1.615
N -1.145 0.195 -0.099
C -1.292 -1.196 -0.301
C -2.427 -1.797 -0.586
S -3.755 -2.559 -0.888
C 0.021 -1.930 -0.217
S 1.258 -0.661 -0.597
H 1.981 2.210 1.175
H 1.702 3.384 -0.133
H 2.434 1.809 -0.504
H -1.835 0.644 0.487
H 0.094 -2.739 -0.938
H 0.193 -2.312 0.789

Saddle point (Å), 1.35 eV above the start
C 1.687 2.241 0.180
O 0.395 1.865 -0.348
C 0.114 0.610 -0.329
F -0.044 0.576 1.864
N -1.171 0.238 -0.183
C -1.272 -1.174 -0.361
C -2.396 -1.768 -0.702
S -3.711 -2.510 -1.067
C 0.039 -1.882 -0.166
S 1.246 -0.639 -0.730
H 1.722 1.866 1.201
H 1.703 3.322 0.140
H 2.479 1.826 -0.439
H -1.260 0.526 0.851
H 0.134 -2.786 -0.759
H 0.244 -2.068 0.887

Product (Å), -0.36 eV from the start
C 2.055 2.108 -0.035
O 0.680 1.764 0.142
C 0.338 0.494 -0.002
F -2.961 1.636 0.907
N -0.867 0.117 0.207
C -1.027 -1.251 -0.044
C -2.213 -1.835 -0.051
S -3.588 -2.558 -0.066
C 0.260 -2.019 -0.299
S 1.514 -0.722 -0.523
H 2.671 1.606 0.708
H 2.103 3.181 0.105
H 2.388 1.851 -1.040
H -2.195 1.143 0.667
H 0.209 -2.635 -1.192
H 0.543 -2.636 0.553

Bond lengths, start to saddle to product (Å; atoms in order): C3-F4 1.41, 2.20, 3.61; N5-H14 1.01, 1.08, 1.74; F4-H14 2.50, 1.58, 0.94